Easiest reactions found, calculated (gas phase, no zero-point energy; reactants and products apart; closed-shell steps only)

reaction, barrier, reaction energy (kJ/mol)
N#C/N=C\CC1=CC1>>N=C=N/C=C/C1=CC1  220 ± 2  1 ± 2
CCC(=O)/C(=C\C=S)CO>>CCC1=C(CO)CC(=S)O1  158 ± 3  -47 ± 3
CCC(=O)/C(=C\C=S)CO>>CC/C(O)=C(/C=C=S)CO  163 ± 9  49 ± 3
CCC(=O)/C(=C\C=S)CO>>C/C=C(O)/C(=C\C=S)CO  197 ± 3  35 ± 3
CCSS/C(C)=C(/C)C=O>>CCSSC1(C)OC=C1C  217 ± 3  91 ± 3
CCSS/C(C)=C(/C)C=O>>C[C@@H](C=O)[C@@]1(C)CCSS1  367 ± 3  -35 ± 3
CCSS/C(C)=C(/C)C=O>>C[C@@H](C=O)[C@]1(C)SS[C@@H]1C  380 ± 3  19 ± 3
CCSS/C(C)=C(/C)C=O>>CSCS/C(C)=C(/C)C=O  389 ± 3  42 ± 3
CSCC(C)O.OC1=CC1Cl>>CSC[C@@H](C)O[C@@H]1[C@@H](O)[C@H]1Cl  224 ± 3  -117 ± 3
C/C=C(/B(C)C=O)[SiH](O)S>>C/C=C1/B(C)[C@@H](O)S[Si@@H]1O  145 ± 3  -52 ± 3
C#CC(O)=C=C(N)CC>>C#CC([O-])=C=C([NH3+])CC  146 ± 3  134 ± 3
C#CC(O)=C=C(N)CC>>C#CC(=O)/C=C(/N)CC  149 ± 3  -126 ± 3
C#CC(O)=C=C(N)CC>>C=C1C(O)=C1C(=N)CC  200 ± 3  -5 ± 3
C#CC(O)=C=C(N)CC>>C#C.CCC(=N)C#CO  256 ± 3  130 ± 3
C#CC(O)=C=C(N)CC>>C=C1OC1=C=C(N)CC  309 ± 3  55 ± 3
C#CC(O)=C=C(N)CC>>C#CC(=O)C#CN.CC  342 ± 3  92 ± 3
C=C1COC(Cl)C(C)=N1>>CC1=NC(C)=C(Cl)OC1  277 ± 3  -1 ± 3
C=C1COC(Cl)C(C)=N1>>C[C@@]12CC(=N1)CO[C@@H]2Cl  283 ± 3  223 ± 3
C=C1COC(Cl)C(C)=N1>>C=C(C)/N=C(/C)C(=O)Cl  301 ± 3  -11 ± 3
C=C1COC(Cl)C(C)=N1>>C[C@@H]1N=C2C[C@@H]2O[C@@H]1Cl  307 ± 3  165 ± 3
[BH3-][OH+]CC/C=C\C#N>>BOCC/C=C\C#N.[H][H]  113 ± 2  -54 ± 2
[BH3-][OH+]CC/C=C\C#N>>[BH3-][O+]1CCC1CC#N  263 ± 2  20 ± 2
[BH3-][OH+]CC/C=C\C#N>>[BH3-][OH+]C/C=C\C=C=N  286 ± 3  95 ± 2
[BH3-][OH+]CC/C=C\C#N>>N=C=CC1[BH2-][OH+]CC1  302 ± 3  -2 ± 2
CC1=CN(C)C1(C)CCl>>C/N=C/C(C)=C(/C)CCl  122 ± 3  -68 ± 3
C=C(/C=C(/C)PCC)CCl>>CC/P=C(\C)[C@@H]1C[C@H]1CCl  196 ± 9  20 ± 3
C=C(/C=C(/C)PCC)CCl>>C=C.C=C(CCl)CC(C)=P  219 ± 3  118 ± 3
C=C(/C=C(/C)PCC)CCl>>C=C(/C=C(\C)CCl)PCC  289 ± 3  -5 ± 3
C=C(/C=C(/C)PCC)CCl>>C=C(CCl)C/C(C)=P\CC  308 ± 3  -2 ± 3
BrC1C=C=NCS1>>C=S.N#C/C=C\Br  47 ± 2  -40 ± 2
BrC1C=C=NCS1>>[CH2-][S+](Br)/C=C\C#N  91 ± 2  -25 ± 2
BrC1C=C=NCS1>>C#CN=C.S=CBr  170 ± 2  116 ± 2
BrC1C=C=NCS1>>BrC1C[C]N=CS1  207 ± 2  50 ± 2
CN1C[SiH](C)SC(C)(C)N1>>C/N=C/[SiH](C)SC(C)(C)N  279 ± 3  -34 ± 3
CN1C[SiH](C)SC(C)(C)N1>>CN1NC(C)(C)S[Si]1(C)C  312 ± 9  -115 ± 3
CN1C[SiH](C)SC(C)(C)N1>>C=[SiH]CN(C)NC(C)(C)S  347 ± 3  288 ± 3